Calculated reaction energies (gas phase, no zero-point energy)

From C1=C[C@H]2C(=C1)C=C[C@@H]2c1ccco1
1. C1=CC2=C(C1)C(c1ccco1)C=C2; ΔE -2 ± 1 kcal/mol  ([1,5] hydrogen shift)
From CC1(C(=O)OC(=S)Br)OC[SiH2]1
1. CC(=C=O)OC[SiH2]OC(=S)Br; ΔE -13 ± 1 kcal/mol
2. CC1(OC(=S)Br)OC[SiH2]C1=O; ΔE -8 ± 1 kcal/mol
3. C/C(=[O+]/C[SiH2-])C(=O)OC(=S)Br; ΔE 49 ± 2 kcal/mol  (ring opening)
4. C[C@]12OC[Si@H]1S[C@@H](Br)OC2=O; ΔE -30 ± 1 kcal/mol
5. C=C([SiH2]CO)C(=O)OC(=S)Br; ΔE -11 ± 1 kcal/mol
From NC#C/C(Cl)=C(/Br)C1CS1
1. NC=C=C(Cl)/C(Br)=C1\CS1; ΔE 2 ± 1 kcal/mol  ([1,5] hydrogen shift)
2. N=C=C=C(Cl)[C@H](Br)[C@H]1CS1; ΔE -2 ± 1 kcal/mol  ([1,5] hydrogen shift)
3. N=CC1=C(Cl)[C@]1(Br)[C@H]1CS1; ΔE 9 ± 1 kcal/mol